Calculated relative energies of isomers, kJ/mol (gas phase, electronic energies; best shapes found; from a machine-learned potential)

CC(C)(C=N)C(=N)CO < CC1(C)CNN=C1CO < CC1(C)CNN/C1=C/O < CC1(C)CN=[NH+][C-]1CO < C=[NH+][N-]C(CO)=C(C)C
0, 14 ± 3, 76 ± 3, 124 ± 3, 178 ± 3

---

CC([O-])=C=C(Br)C1=[N+]=C1C < C=CC1=C(Br)C/1=C(\C)N=O < CC#CC(Br)=C=C(C)N=O < CC#C/C(Br)=C1/C/C1=N\O < C=C(N=O)C1=C(Br)C/1=C\C
0, 10 ± 3, 23 ± 3, 33 ± 3, 67 ± 3

---

CNC(=O)[C@@H]1S[C@H]1N < CNC(O)C(=S)C=N < CN[C@H]1O[C@H](N)C1=S < CN1[C@H]2O[C@H](N)[C@]21S
0, 114 ± 2, 158 ± 2, 247 ± 2

---

OBC(=S)Cl < O=C(Cl)BS < OC(=S)BCl < OC(Cl)B=S < OC1(Cl)BS1
0, 30 ± 1, 35 ± 1, 48 ± 1, 136 ± 1